Isomers, calculated energies in kcal/mol (gas phase, electronic energies; best shapes found; ±0.6 kcal/mol)

C[C@@]12CC[C@@](O)(CS1)C2  0.0
CSC1(C)CCC(=O)C1  2.9
CSC1(C)C=C(O)CC1  13.8
CSC1(C)CC=C(O)C1  14.8
CSC(C)(C)CC=C=O  24.7
C=CC(C)(CC=O)SC  28.8